Computed activation energies (electronic energies, gas phase; relative to the pair in contact; closed-shell steps only; machine-learned potential)

C=[O+]C.CC(=N)[Si](C)(C)C

| product | barrier (kJ/mol) | kind |
|---|---|---|
| COC/[NH+]=C(/C)[Si](C)(C)C | 8 ± 3 | addition |


CC(=N)NC(C)=O.[Br-]

| product | barrier (kJ/mol) | kind |
|---|---|---|
| Br.CC#N.CC(=N)[O-] | 254 ± 2 | loss of hydrogen bromide |
| CC(=N)Br.CC(=N)[O-] | 275 ± 3 | substitution at carbon |


CC(=N)[N+](=O)[O-].CC(=O)[O-]

| product | barrier (kJ/mol) | kind |
|---|---|---|
| CC#N.CC(=O)O.O=N[O-] | 33 ± 3 | loss of acetic acid |
| C=C([NH-])[N+](=O)[O-].CC(=O)O | 107 ± 3 | hydrogen transfer between molecules |
| CC(=N)OC(C)=O.O=N[O-] | 111 ± 3 | substitution at carbon |


C[S-].N=CCC1CO1

| product | barrier (kJ/mol) | kind |
|---|---|---|
| CSCC([O-])CC=N | 45 ± 2 |  |
| CSC(C[O-])CC=N | 50 ± 2 |  |
| CS.[NH-]/C=C\C1CO1 | 59 ± 2 | hydrogen transfer between molecules |
| C=C([O-])CC=N.CS | 197 ± 9 |  |